Isomers by computed energy, eV (gas phase, electronic energies; best shapes found; ±0.03 eV)

C[C@H]1C(=O)N[C@@H]1CF  0.00
C[C@@H]1[C@@H](CF)N1C=O  0.91
C/C=C([O-])/[NH+]=C/CF  1.53

C#CCCC(COC)N=C=O  0.00
C#CC[C@H]1C(=O)N[C@@H]1COC  0.39
C#CCCC(=O)/N=C/COC  0.62
C=C=COC1=CC(COC)N1  2.27
COC[C@H]1N[C@H]2OC=C=C[C@H]12  2.92